Calculated relative energies of isomers, kcal/mol (gas phase, electronic energies; best shapes found; ±0.6 kcal/mol)

isomer,energy
CC(=O)OCc1ccc(C#N)cc1,0
C=C1C=CC(C#N)=CC1OC(C)=O,31
C[C@]1(O)OC=C2C=CC(C#N)=C[C@@H]21,36

isomer,energy
C=C/C(=N\CO)C(O)O,0
C=CC(O)(C=O)NCO,1
C[C@@H]1OCN[C@]12O[C@H]2O,2
C=C/C(=N/CO)C(O)O,2
C=C[C@]1(NCO)O[C@H]1O,14

isomer,energy
CC[C@]1(C)OC=N[C@@H]1C,0
C[C@H]1[C@@H](C)N=CO[C@@H]1C,1
CC1[C@H](C)N(C=O)[C@H]1C,7
C/C=C(\C)C(C)/N=C\O,15
CC[C@]1(C)[C@H](C)N1C=O,17

isomer,energy
CCC(=C=O)/C(C)=N/S,0
C/C(NS)=C1/C(=O)C1C,33
C/C(=N\S)C1=C(O)C1C,40
CC1=C(O)C/1=C(\C)NS,54